Loss of hydrogen chloride, calculated (gas phase, electronic energies; products apart; closed-shell steps only; ±0.03 eV)

(barrier, reaction energy; eV)
N=C1CCNC(Cl)S1>>Cl.N=C1CCN=CS1  0.74  0.35
CNCSC(C)Cl>>C=CSCNC.Cl  1.80  0.87
COC#CC(C)(Cl)COO>>C=C(C#COC)COO.Cl  2.08  0.69
C=CC(CCCl)OCC>>C=CC(C=C)OCC.Cl  2.84  0.93